Calculated start, saddle point and product (gas phase, no zero-point energy; machine-learned potential, ±0.5 kcal/mol)

CC(C)=[N+](C)C.O → C[NH+](C)C(C)(C)O (addition)

21
reactant, positions in Å
C -0.1 -1.5 -1.1
C -0.4 -0.1 -0.7
C -1.7 0.4 -0.8
O -0.7 -1.2 2.0
N 0.6 0.6 -0.2
C 2.0 0.1 0.0
C 0.4 1.9 0.4
H 0.6 -2.0 -0.5
H 0.2 -1.5 -2.2
H -1.1 -2.1 -1.0
H -2.3 -0.1 -1.6
H -1.8 1.5 -1.1
H -2.3 0.3 0.1
H -0.9 -2.1 2.1
H -0.8 -0.8 2.9
H 2.0 -0.6 0.9
H 2.3 -0.5 -0.9
H 2.6 0.9 0.2
H -0.6 2.2 0.4
H 1.0 2.6 -0.2
H 0.8 1.9 1.4

21
transition state, 43.2 kcal/mol above the reactant
C -0.1 -1.5 -1.0
C -0.6 -0.4 -0.0
C -1.8 0.3 -0.5
O -0.9 -1.0 1.3
N 0.5 0.4 0.5
C 1.9 -0.0 0.3
C 0.4 1.9 0.3
H 0.7 -2.1 -0.6
H 0.2 -1.0 -1.9
H -1.0 -2.1 -1.2
H -2.6 -0.4 -0.7
H -1.6 0.9 -1.3
H -2.2 0.9 0.3
H -0.6 -2.0 1.4
H -0.1 -0.3 1.6
H 2.0 -1.0 0.7
H 2.2 0.0 -0.7
H 2.5 0.6 0.9
H -0.6 2.3 0.6
H 0.6 2.1 -0.8
H 1.1 2.4 0.9

21
product, +4.0 kcal/mol relative to the reactant
C -0.2 -1.1 -1.2
C -0.7 -0.5 0.1
C -1.9 0.3 -0.1
O -0.8 -1.4 1.1
N 0.4 0.4 0.6
C 1.8 -0.2 0.8
C 0.6 1.7 -0.1
H 0.7 -1.8 -1.1
H 0.0 -0.4 -2.0
H -1.0 -1.8 -1.6
H -2.7 -0.4 -0.3
H -1.9 1.0 -0.9
H -2.2 0.8 0.8
H -0.5 -2.3 0.8
H 0.1 0.7 1.5
H 1.6 -1.2 1.3
H 2.2 -0.4 -0.2
H 2.4 0.4 1.4
H -0.3 2.3 -0.1
H 0.9 1.5 -1.2
H 1.4 2.3 0.3

Bond lengths, start to saddle to product (Å; atoms in order): O4–H15 0.96, 1.13, 2.33; C2–O4 2.90, 1.54, 1.39; N5–H15 3.62, 1.45, 1.02


C[C@@H]1CCO[C@](C)(O)C1 → CC(=O)CC(C)CCO

23
reactant, positions in Å
C 0.2 -0.1 -2.6
C 0.3 -0.3 -1.0
C -0.6 -1.4 -0.6
C -0.6 -1.5 1.0
O -1.0 -0.3 1.6
C -0.2 0.8 1.2
C 1.2 0.8 1.8
O -0.9 1.9 1.8
C -0.2 1.0 -0.3
H 0.8 0.7 -2.9
H -0.8 0.1 -2.9
H 0.5 -1.0 -3.1
H 1.3 -0.5 -0.8
H -1.6 -1.3 -0.9
H -0.2 -2.4 -1.0
H -1.3 -2.3 1.3
H 0.4 -1.8 1.3
H 1.8 0.0 1.4
H 1.1 0.6 2.9
H 1.7 1.8 1.7
H -1.8 1.9 1.6
H 0.4 1.8 -0.6
H -1.2 1.2 -0.6

23
transition state, 45.0 kcal/mol above the reactant
C 0.4 -0.3 -2.5
C 0.2 -0.3 -1.0
C -0.8 -1.3 -0.6
C -0.8 -1.6 0.9
O -0.7 -0.4 1.7
C -0.1 1.1 1.1
C 1.2 1.3 1.8
O -1.1 1.7 1.7
C -0.1 1.0 -0.4
H 1.1 0.4 -2.8
H -0.6 0.1 -2.9
H 0.6 -1.2 -2.9
H 1.2 -0.7 -0.6
H -1.8 -0.9 -0.8
H -0.7 -2.3 -1.1
H -1.7 -2.1 1.3
H 0.1 -2.2 1.2
H 2.0 0.6 1.4
H 1.1 1.2 2.8
H 1.6 2.3 1.6
H -1.5 0.5 1.8
H 0.6 1.8 -0.8
H -1.1 1.3 -0.8

23
product, +7.2 kcal/mol relative to the reactant
C 0.5 -0.5 -2.3
C 0.2 -0.3 -0.8
C -1.0 -1.1 -0.4
C -0.7 -1.9 0.8
O -0.3 -1.2 2.0
C -0.2 1.5 0.9
C 1.0 1.8 1.7
O -1.3 1.6 1.3
C 0.0 1.2 -0.6
H 1.4 0.1 -2.6
H -0.3 -0.2 -2.9
H 0.7 -1.5 -2.5
H 1.1 -0.6 -0.3
H -1.9 -0.5 -0.2
H -1.3 -1.8 -1.2
H -1.6 -2.5 1.1
H 0.1 -2.6 0.6
H 1.7 0.9 1.6
H 0.7 1.9 2.8
H 1.5 2.7 1.4
H -1.0 -0.5 2.1
H 0.9 1.8 -1.0
H -0.9 1.6 -1.2

Bond lengths, start to saddle to product (Å; atoms in order): O5–C6 1.42, 1.73, 2.93; O8–H21 0.96, 1.30, 2.29; O5–H21 2.30, 1.17, 0.96


CN1NCCC1N → CNNCCC=N

18
reactant, positions in Å
C 1.6 0.9 0.8
N 0.4 0.1 0.9
N -0.7 1.0 0.7
C -1.0 1.0 -0.7
C -0.6 -0.4 -1.2
C 0.3 -0.9 -0.1
N -0.3 -2.2 0.3
H 2.5 0.2 0.9
H 1.8 1.3 -0.2
H 1.7 1.6 1.5
H -1.5 0.6 1.2
H -0.3 1.8 -1.1
H -2.0 1.3 -0.9
H -1.5 -1.0 -1.3
H -0.2 -0.3 -2.2
H 1.3 -1.2 -0.5
H 0.3 -2.5 1.1
H -1.2 -2.0 0.7

18
transition state, 53.2 kcal/mol above the reactant
C 1.7 0.7 1.0
N 0.4 -0.0 0.8
N -0.7 0.9 0.7
C -1.0 1.0 -0.7
C -0.8 -0.4 -1.3
C 0.3 -1.0 -0.4
N -0.0 -2.2 0.4
H 2.5 -0.0 1.0
H 1.8 1.4 0.2
H 1.7 1.2 1.9
H -1.5 0.4 1.2
H -0.3 1.7 -1.1
H -2.0 1.4 -0.8
H -1.7 -1.0 -1.2
H -0.5 -0.3 -2.3
H 1.3 -1.0 -0.9
H 0.2 -1.0 1.4
H -0.9 -2.6 0.1

18
product, +14.5 kcal/mol relative to the reactant
C 1.4 1.2 1.9
N 0.8 0.4 0.8
N -0.4 1.1 0.3
C -0.6 0.8 -1.1
C -1.0 -0.7 -1.4
C 0.1 -1.7 -1.1
N 0.0 -2.7 -0.4
H 2.2 0.7 2.3
H 1.7 2.2 1.6
H 0.7 1.3 2.7
H -1.1 0.8 0.9
H 0.3 1.1 -1.6
H -1.4 1.4 -1.4
H -1.9 -1.0 -0.9
H -1.2 -0.7 -2.5
H 1.1 -1.5 -1.5
H 0.7 -0.5 1.1
H -0.9 -2.8 -0.1

Changing bonds at start, saddle and product (Å; atoms numbered as listed): N2–C6 1.48, 1.56, 2.96; N7–H17 1.01, 1.51, 2.77; N2–H17 2.62, 1.17, 1.01